Calculated reactions, lowest barriers found (gas phase, no zero-point energy; products apart)

reactant: CC(C(=S)Cl)C(F)=C=O
product: CC1=C(F)C(=O)SC1Cl
barrier: 18.7 ± 0.6 kcal/mol
reaction energy: -42.0 ± 0.6 kcal/mol

reactant: CC(C(=S)Cl)C(F)=C=O
product: CC1(Cl)C=C(F)C(=O)S1
barrier: 27.4 ± 0.6 kcal/mol
reaction energy: -39.5 ± 0.6 kcal/mol

reactant: CC(C(=S)Cl)C(F)=C=O
product: C[C@@H]1C(=S)[C@@]1(F)C(=O)Cl
barrier: 30.4 ± 0.7 kcal/mol
reaction energy: -0.4 ± 0.6 kcal/mol

reactant: CC(C(=S)Cl)C(F)=C=O
product: C[C@@H]1[C@]2(Cl)SC(=O)[C@]12F
barrier: 36.5 ± 2.1 kcal/mol
reaction energy: -7.3 ± 0.6 kcal/mol

reactant: CC(C(=S)Cl)C(F)=C=O
product: CC(=C=S)C(F)=C=O.Cl
barrier: 49.7 ± 0.7 kcal/mol
reaction energy: 20.3 ± 0.6 kcal/mol

reactant: CC(C(=S)Cl)C(F)=C=O
product: C/C(C(F)=C=O)=C(\S)Cl
barrier: 59.8 ± 0.6 kcal/mol
reaction energy: 2.7 ± 0.6 kcal/mol